Lowest calculated barriers found (gas phase, electronic energies; relative to separate molecules; closed-shell steps only; from a machine-learned potential)

reaction, reaction energy, barrier (kcal/mol)
C=C1CC(=O)C1=S>>O=C1CC2=C1SC2,24.9 ± 0.5,48.1 ± 2.1
C=C1CC(=O)C1=S>>C=C1C(=S)C1C=O,24.9 ± 0.5,71.2 ± 0.5
C=C1CC(=O)C1=S>>C=C1C=C(O)C1=S,3.7 ± 0.5,78.4 ± 0.6
CC(S)=C1CC1.O=C(Br)CF>>CC(=S)C1(C(O)(Br)CF)CC1,-22.4 ± 0.8,17.7 ± 0.8
CC(S)=C1CC1.O=C(Br)CF>>CC(S)C1(O/C(Br)=C/F)CC1,-2.5 ± 0.8,42.8 ± 0.8
CC(S)=C1CC1.O=C(Br)CF>>C[C@](S)(C1=CC1)[C@@](O)(Br)CF,7.3 ± 0.8,52.9 ± 0.8
CCC1(CC)NCONC1C>>C=[NH+]C(CC)(CC)C(C)N[O-],49.6 ± 2.1,50.5 ± 2.1
CCC1(CC)NCONC1C>>CCC1(CC)NC[NH+]([O-])C1C,10.2 ± 0.8,56.3 ± 2.1